Computed reactions and barriers (gas phase, electronic energies; products apart, ions in contact; closed-shell steps only)

C[C@@H:1]1[O:2]CC=C(Cl)[C@H:3]1C>>C/[CH:1]=[C:3](C)/C(Cl)=C\C[OH:2]
broken C1–O2, C3–H4; formed O2–H4
barrier 311 ± 3 kJ/mol, ΔE = 60 ± 3 kJ/mol

C[C@@H]1C(Cl)=CC[O:3][C@H:2]1[CH3:1]>>CC(/C(Cl)=C\C[OH:3])[CH:2]=[CH2:1]
broken C1–H4, C2–O3; formed O3–H4
barrier 327 ± 3 kJ/mol, ΔE = 80 ± 3 kJ/mol

C[C@@H]1OCC=[C:1]([Cl:2])[C@H:3]1C>>CC1OCC=[C:1]=[C:3]1C.[ClH:2]
broken C1–Cl2, C3–H4; formed Cl2–H4
barrier 368 ± 3 kJ/mol, ΔE = 240 ± 3 kJ/mol

C[C@H]1C(Cl)=C[CH2:3][O:2][C@@H:1]1C>>CC(/C(Cl)=C\[CH:3]=[O:2])[CH2:1]C
broken C1–O2, C3–H4; formed C1–H4
barrier 392 ± 9 kJ/mol, ΔE = 11 ± 3 kJ/mol

O[C@H:1]1CCS[C@:2]1(F)[Br:3]>>O[C:1]1=[C:2](F)SCC1.[BrH:3]
broken C1–H4, C2–Br3; formed Br3–H4
barrier 161 ± 2 kJ/mol, ΔE = 89 ± 2 kJ/mol

F[C@:3]1([Br:4])SCC[C@@H:2]1[OH:1]>>F[C@@:3]1([OH:1])SCC[C@H:2]1[Br:4]
broken O1–C2, C3–Br4; formed O1–C3, C2–Br4
barrier 235 ± 2 kJ/mol, ΔE = -31 ± 2 kJ/mol

F[C@]1(Br)SC[CH2:3][C@@H:2]1[OH:1]>>FC1(Br)SC[CH:3]=[CH:2]1.[OH2:1]
broken O1–C2, C3–H4; formed O1–H4
barrier 299 ± 2 kJ/mol, ΔE = 53 ± 2 kJ/mol

O[C@@H]1[C@@](F)(Br)[S:3][CH2:2][CH2:1]1>>O[C@H]([C@@](F)(Br)[SH:3])[CH:1]=[CH2:2]
broken C1–H4, C2–S3; formed S3–H4
barrier 343 ± 9 kJ/mol, ΔE = 84 ± 2 kJ/mol

F[C@@]1(Br)SC[CH2:3][C@H:2]1[OH:1]>>FC(Br)(SC[CH3:3])[CH:2]=[O:1]
broken O1–H4, C2–C3; formed C3–H4
barrier 408 ± 2 kJ/mol, ΔE = 63 ± 2 kJ/mol

C1NOC[CH:3]1[CH2:2][OH:1]>>C1NOC[C:3]1=[CH2:2].[OH2:1]
broken O1–C2, C3–H4; formed O1–H4
barrier 315 ± 2 kJ/mol, ΔE = 52 ± 2 kJ/mol

OC[CH:1]1CN[O:2][CH2:3]1>>OC[C:1](CN[OH:2])=[CH2:3]
broken C1–H4, O2–C3; formed O2–H4
barrier 363 ± 2 kJ/mol, ΔE = 32 ± 2 kJ/mol

O[CH2:2][Br+:1]CCC1CCC1>>C1CC(CC[Br:1])C1.[OH+]=[CH2:2]
broken Br1–C2
barrier 54 ± 3 kJ/mol, ΔE = 15 ± 3 kJ/mol

OC[Br+:3][CH2:2][CH2:1]C1CCC1>>C1CC([CH+:1][CH3:2])C1.OC[Br:3]
broken C1–H4, C2–Br3; formed C2–H4
barrier 82 ± 3 kJ/mol, ΔE = 31 ± 3 kJ/mol

OC[Br+:3][CH2:2][CH2:1]C1CCC1>>OC[Br+:3][CH:1](C1CCC1)[CH3:2]
broken C1–H4, C2–Br3; formed C1–Br3, C2–H4
barrier 83 ± 3 kJ/mol, ΔE = -20 ± 3 kJ/mol

OC[Br+:3][CH2:2][CH2:1][CH:4]1CC[CH2:5]1>>C1C[CH2:5][CH2:1][CH2:2][CH+:4]1.OC[Br:3]
broken C1–C4, C2–Br3, C4–C5; formed C1–C5, C2–C4
barrier 105 ± 3 kJ/mol, ΔE = -59 ± 3 kJ/mol

C(C[CH:2]1CC[CH2:3]1)[Br+:1][CH2:4][OH:5]>>C(C[CH+:2]CC[CH3:3])[Br:1].[CH2:4]=[O:5]
broken Br1–C4, C2–C3, O5–H6; formed C3–H6
barrier 115 ± 3 kJ/mol, ΔE = 68 ± 3 kJ/mol